[R]c1ccc(C=O)[nH]1 ([1,5] hydrogen shift): computed barriers against R (gas phase, electronic energies; closed-shell steps only; lowest routes found; ±3 kJ/mol)

R = fluoro: O=Cc1ccc(F)[nH]1 → O=CC1=NC(F)C=C1

barrier, reaction energy (kJ/mol)
- H  222  86
- chloromethyl  229  87
- trimethylsilyl  230  75
- fluoro  234  90
- methoxymethyl  246  90